Calculated reaction path (gas phase, electronic energies; from a machine-learned potential, ±0.6 kcal/mol)

CCOC(C)C#CN → CC=C=CN.CC=O (loss of acetaldehyde)

Reactant (Å):
C 0.188 -0.110 2.527
C -0.790 0.519 1.552
O -1.261 -0.383 0.564
C -0.274 -0.843 -0.346
C -0.994 -1.745 -1.330
C 0.424 0.253 -1.032
C 1.000 1.140 -1.615
N 1.608 2.186 -2.230
H 1.138 -0.349 2.051
H 0.393 0.586 3.340
H -0.230 -1.022 2.951
H -1.687 0.843 2.077
H -0.341 1.392 1.070
H 0.476 -1.431 0.194
H -0.282 -2.195 -2.019
H -1.517 -2.529 -0.787
H -1.718 -1.164 -1.896
H 2.608 2.195 -2.116
H 1.352 2.290 -3.200

Transition state (Å), 45 kcal/mol above it:
C 0.218 0.418 2.306
C -0.747 0.413 1.147
O -1.033 -0.713 0.571
C 0.030 -1.316 -0.729
C -0.992 -2.063 -1.534
C 0.655 -0.186 -1.249
C 0.738 1.018 -0.835
N 1.462 2.193 -0.956
H 1.120 -0.130 2.038
H 0.493 1.435 2.583
H -0.237 -0.070 3.168
H -1.574 1.127 1.182
H -0.054 1.097 0.169
H 0.670 -1.956 -0.129
H -0.492 -2.687 -2.274
H -1.584 -2.699 -0.880
H -1.648 -1.366 -2.048
H 2.186 2.120 -1.653
H 0.885 3.002 -1.126

Product (Å), at -1 kcal/mol:
C -0.118 -0.751 2.557
C -1.351 -0.791 1.707
O -1.858 -1.803 1.287
C 0.412 -0.736 -0.961
C -0.567 -1.405 -1.880
C 0.536 0.559 -0.808
C 0.680 1.849 -0.611
N 1.637 2.675 -1.234
H 0.279 -1.752 2.696
H 0.623 -0.108 2.082
H -0.362 -0.309 3.524
H -1.803 0.191 1.478
H 0.076 2.350 0.137
H 1.044 -1.393 -0.367
H -0.052 -2.072 -2.571
H -1.267 -2.008 -1.299
H -1.129 -0.671 -2.453
H 2.055 2.237 -2.040
H 1.259 3.575 -1.491

Changing bonds at start, saddle and product (Å; atoms numbered as listed): C2–H13 1.09, 1.38, 3.79; O3–C4 1.42, 1.78, 3.37; C7–H13 3.01, 1.28, 1.08


N=C1OC(N)C(O)=C1Cl → N=C/C(O)=C(/Cl)C(=N)O

Reactant (Å):
N 1.333 2.121 1.270
C 0.654 1.235 0.682
O 0.516 1.099 -0.675
C -0.338 -0.035 -0.993
N 0.285 -1.020 -1.800
C -0.716 -0.558 0.361
O -1.529 -1.610 0.464
C -0.129 0.175 1.311
Cl -0.276 -0.067 2.988
H 1.777 2.735 0.593
H -1.203 0.362 -1.524
H 0.510 -0.662 -2.715
H 1.126 -1.374 -1.366
H -1.662 -1.801 1.400

Transition state (Å), 43 kcal/mol above it:
N 1.576 1.840 1.574
C 0.903 1.222 0.660
O 0.883 1.329 -0.614
C -0.675 -0.480 -1.172
N 0.347 -0.776 -1.909
C -0.757 -0.572 0.279
O -1.761 -1.428 0.617
C -0.027 0.157 1.148
Cl -0.322 -0.099 2.819
H 2.151 2.544 1.110
H -1.627 -0.413 -1.688
H 0.274 -0.707 -2.910
H 1.264 -0.657 -1.492
H -1.880 -1.361 1.575

Product (Å), at +10 kcal/mol:
N 1.791 1.500 1.672
C 1.209 0.940 0.690
O 1.622 1.091 -0.571
C -0.915 -0.681 -1.287
N -0.039 -0.229 -2.090
C -0.853 -0.571 0.180
O -1.894 -1.277 0.685
C 0.023 0.087 0.985
Cl -0.305 -0.068 2.679
H 2.575 2.041 1.314
H -1.805 -1.212 -1.620
H -0.272 -0.412 -3.060
H 1.075 0.599 -1.232
H -1.862 -1.209 1.650

Bond lengths, start to saddle to product (Å; atoms in order): O3–C4 1.45, 2.45, 3.18; N5–H13 1.01, 1.01, 1.63; O3–H13 2.64, 2.20, 0.99